Computed barriers for different R in [R]C=C=O with hydroxylamine (addition) (gas phase, electronic energies; relative to separate molecules; closed-shell steps only; lowest routes found; ±2 kJ/mol)

R = methylthio: CSC=C=O.NO → CSCC(=O)ON

| R | barrier relative to R = H (kJ/mol) | reaction energy (kJ/mol) |
|---|---|---|
| hydroxy | -36 | -216 |
| chloro | -24 | -181 |
| 2-thienyl | -14 | -156 |
| 4-fluorophenyl | -12 | -154 |
| trifluoromethyl | -6 | -163 |
| methyl | -4 | -170 |
| 4-methoxyphenyl | -3 | -155 |
| 4-(trifluoromethyl)phenyl | -3 | -150 |
| methylthio | -2 | -158 |
| phenyl | -2 | -153 |
| H | 0 | -164 |
| mercapto | 1 | -158 |
| ethynyl | 2 | -149 |
| dimethylphosphino | 6 | -148 |
| dihydroxyboryl | 11 | -120 |
| trimethylsilyl | 15 | -138 |
(R = H: 163 kJ/mol)